Lowest calculated barriers found (electronic energies, gas phase; reactants and products apart; closed-shell steps only)

reactant: FCC1(F)CCC1
product: F.FCC1=CCC1
barrier: 65.6 ± 0.5 kcal/mol
reaction energy: 20.8 ± 0.5 kcal/mol

reactant: FCC1(F)CCC1
product: F.FC=C1CCC1
barrier: 67.6 ± 0.5 kcal/mol
reaction energy: 19.2 ± 0.5 kcal/mol

reactant: FCC1(F)CCC1
product: C=C.C=C(F)CF
barrier: 70.9 ± 2.1 kcal/mol
reaction energy: 27.0 ± 0.5 kcal/mol

reactant: FCC1(F)CCC1
product: FC1(F)CCCC1
barrier: 77.2 ± 0.5 kcal/mol
reaction energy: -27.6 ± 0.5 kcal/mol

reactant: FCC1(F)CCC1
product: C=CC(C)(F)CF
barrier: 82.9 ± 2.1 kcal/mol
reaction energy: -2.7 ± 0.5 kcal/mol

reactant: FCC1(F)CCC1
product: C=C(F)CCCF
barrier: 93.7 ± 2.1 kcal/mol
reaction energy: -2.5 ± 0.5 kcal/mol

reactant: CNCCNSC
product: C[NH2+]C[CH-]NSC
barrier: 66.0 ± 0.5 kcal/mol
reaction energy: 60.2 ± 0.5 kcal/mol

reactant: CNCCNSC
product: C=CNSC.CN
barrier: 70.8 ± 0.5 kcal/mol
reaction energy: 14.8 ± 0.5 kcal/mol

reactant: CNCCNSC
product: C=NSC.CNC
barrier: 99.3 ± 0.5 kcal/mol
reaction energy: 20.2 ± 0.5 kcal/mol

reactant: CCC(CO)C(=O)C=N
product: C=O.CC/C=C(\O)C=N
barrier: 40.2 ± 0.6 kcal/mol
reaction energy: 27.3 ± 0.6 kcal/mol

reactant: CCC(CO)C(=O)C=N
product: CC[C@@H]1CO[C@H](N)C1=O
barrier: 52.5 ± 0.6 kcal/mol
reaction energy: -8.1 ± 0.6 kcal/mol

reactant: CCC(CO)C(=O)C=N
product: C=C.N=C/C(O)=C\CO
barrier: 65.0 ± 0.6 kcal/mol
reaction energy: 36.2 ± 0.6 kcal/mol

reactant: CCC(CO)C(=O)C=N
product: CCC(CO)C(O)=C=N
barrier: 70.9 ± 0.6 kcal/mol
reaction energy: 25.2 ± 0.6 kcal/mol

reactant: CCC(CO)C(=O)C=N
product: CC/C(CO)=C(\O)C=N
barrier: 76.1 ± 0.7 kcal/mol
reaction energy: 4.4 ± 0.6 kcal/mol

reactant: CCC(CO)C(=O)C=N
product: C#N.CCCCO.[C-]#[O+]
barrier: 80.9 ± 1.2 kcal/mol
reaction energy: 15.2 ± 0.6 kcal/mol

reactant: CCC(CO)C(=O)C=N
product: CC[C@@H](CO)[C@@]1(O)C=N1
barrier: 94.7 ± 0.6 kcal/mol
reaction energy: 32.4 ± 0.6 kcal/mol

reactant: CCC(CO)C(=O)C=N
product: C=O.CCCC(=O)C=N
barrier: 100.4 ± 0.6 kcal/mol
reaction energy: 20.5 ± 0.6 kcal/mol

reactant: CC1=C(O)C1F.S[C@@H]1C[C@]12NS2
product: C[C@@H]1[C@@H](F)[C@@]1(O)N1S[C@@]12C[C@H]2S
barrier: 63.1 ± 1.0 kcal/mol
reaction energy: -35.4 ± 0.8 kcal/mol